Computed reactions, easiest found (electronic energies, gas phase; reactants and products apart; closed-shell steps only)

From CC1=CNN(C)C1

| product | barrier (kcal/mol) | reaction energy (kcal/mol) | kind |
|---|---|---|---|
| CN1CC1(C)C=N | 48.9 ± 2.1 | -1.8 ± 0.5 | [1,3] shift of a group |
| CC1=C[NH2+]N(C)[CH-]1 | 68.8 ± 0.5 | 53.4 ± 0.5 | hydrogen shift |

From CC1OOC1=O.CO[SiH2]N

| product | barrier (kcal/mol) | reaction energy (kcal/mol) | kind |
|---|---|---|---|
| CO[Si@H](N)OO[C@@H](C)C=O | 35.4 ± 0.7 | -39.0 ± 0.7 |  |

From N=CC(Cl)N=C=C=CCl

| product | barrier (kcal/mol) | reaction energy (kcal/mol) | kind |
|---|---|---|---|
| N#C/C=C\Cl.N=C=CCl | 50.9 ± 0.6 | -7.9 ± 0.6 |  |
| N#C/C=C/Cl.N=C=CCl | 51.0 ± 0.6 | -8.0 ± 0.6 |  |
| N=C/C(Cl)=N\[C]/C=C/Cl | 54.1 ± 0.7 | 1.4 ± 0.6 | [1,4] hydrogen shift |
| N/C=C(\Cl)N=C=C=CCl | 60.0 ± 0.7 | -8.8 ± 0.6 | [1,3] hydrogen shift |

From C[C@]12C[C@H](O/C1=N\N)[C@H](N)N2

| product | barrier (kcal/mol) | reaction energy (kcal/mol) | kind |
|---|---|---|---|
| C[C@@]12C[C@@H](C=N1)O/C2=N\N.N | 55.2 ± 0.8 | 18.5 ± 0.8 | loss of ammonia |
| C[C@]12C[C@H](O)[C@H](N/C1=N\N)N2 | 57.8 ± 0.8 | -2.5 ± 0.8 |  |
| C[C@@]1(C#[N+][NH-])C[C@H](O)[C@H](N)N1 | 60.0 ± 0.8 | 37.6 ± 0.8 |  |
| C[C@]1(N)C[C@@H](C=N)O/C1=N\N | 60.5 ± 0.8 | 7.3 ± 0.8 |  |
| C[C@]12C[C@@H]3O[C@@]1(NN)N[C@@H]3N2 | 90.4 ± 0.8 | 22.3 ± 0.8 |  |
| CC1=N[C@@H](N)[C@H](C)O/C1=N\N | 101.3 ± 0.9 | 0.0 ± 0.8 |  |

From CC[Si](N)(CCl)CBr

| product | barrier (kcal/mol) | reaction energy (kcal/mol) | kind |
|---|---|---|---|
| CC[Si](Cl)(CN)CBr | 48.8 ± 0.6 | -7.9 ± 0.6 |  |
| CC[Si](N)(Br)CCCl | 57.0 ± 0.6 | -32.1 ± 0.6 |  |
| CCC[Si](N)(Br)CCl | 61.2 ± 0.6 | -29.6 ± 0.6 |  |
| CC[Si]([NH3+])([CH-]Cl)CBr | 65.4 ± 0.6 | 52.6 ± 0.6 | [1,3] hydrogen shift |
| CC[Si](=N)CBr.CCl | 84.4 ± 0.6 | 52.9 ± 0.6 | loss of chloromethane |
| CBr.CC[Si](=N)CCl | 86.8 ± 0.6 | 54.0 ± 0.6 | loss of bromomethane |
| CBr.CC/[Si](N)=C/Cl | 92.0 ± 0.6 | 53.8 ± 0.6 | loss of bromomethane |
| C/C=[Si](/N)CCl.CBr | 93.1 ± 0.6 | 56.5 ± 0.6 | loss of bromomethane |

From C=C(O)OC1NBCO1

| product | barrier (kcal/mol) | reaction energy (kcal/mol) | kind |
|---|---|---|---|
| B1COC=N1.CC(=O)O | 30.4 ± 0.7 | -2.8 ± 0.6 | loss of acetic acid |
| C=C=O.O=CNBCO | 37.2 ± 0.6 | 11.4 ± 0.6 | loss of ketene |
| B1COC=N1.C=C(O)O | 38.1 ± 0.6 | 24.2 ± 0.6 |  |
| C=C=O.OC1NBCO1 | 46.4 ± 0.6 | 12.1 ± 0.6 | loss of ketene |
| CC(=O)OC1NBCO1 | 49.2 ± 0.6 | -26.3 ± 0.6 | [1,3] hydrogen shift |
| C=C(O)O/C=N\BCO | 82.0 ± 0.6 | 19.9 ± 0.6 |  |

From C=C(C)[C@](F)(CC)[C@@H](C)CC

| product | barrier (kcal/mol) | reaction energy (kcal/mol) | kind |
|---|---|---|---|
| C=CCC.CCC(F)=C(C)C | 60.5 ± 0.8 | 23.5 ± 0.8 |  |

From ClC1NN1.O=C(Br)CCBr

| product | barrier (kcal/mol) | reaction energy (kcal/mol) | kind |
|---|---|---|---|
| Br.O=C(CCBr)N1NC1Cl | 18.5 ± 0.8 | -2.5 ± 0.7 |  |